Computed reactions and their energies (gas phase, no zero-point energy; relative to separate molecules; products apart, ions in contact; closed-shell steps only)

**C=C(N)[C@H]1C[C@H](O)S[C@H]1Br**
→ C=C(N)[C@@H](CC=O)[C@@H](S)Br: ΔE = 13.3 ± 0.7 kcal/mol
→ CC(=N)[C@H]1C[C@H](O)S[C@H]1Br: ΔE = -3.6 ± 0.7 kcal/mol
→ C=C(N)[C@H]1C=CS[C@H]1Br.O: ΔE = 14.5 ± 0.7 kcal/mol
→ C=C(N)C1=C[SH+]C(O)C1.[Br-]: ΔE = 38.5 ± 0.8 kcal/mol
→ C=C(N)[C@@H](C)[C@H](Br)SC=O: ΔE = 3.9 ± 0.7 kcal/mol

**CC(C)(N)OS.SPC1=CC1**
→ CC(C)(N)OSC1(PS)CC1: ΔE = -52.2 ± 0.8 kcal/mol

**CO[C@]1(C)[C@@H](S)CCN1C**
→ C=O.C[C@H]1[C@@H](S)CCN1C: ΔE = 15.2 ± 0.7 kcal/mol
→ CCN(C)C(C)(C=S)OC: ΔE = 22.6 ± 0.7 kcal/mol
→ C/N=C(/C)C(S)CCOC: ΔE = 13.0 ± 0.7 kcal/mol

**CC1CC(=C=C=O)O1**
→ C=CC.O=C=C=C=O: ΔE = -7.8 ± 0.3 kcal/mol
→ C=C=C=C=O.CC=O: ΔE = 25.2 ± 0.3 kcal/mol
→ CC1C=C(C=C=O)O1: ΔE = 1.3 ± 0.3 kcal/mol
→ CC1C=C(C#CO)O1: ΔE = 34.1 ± 0.3 kcal/mol
→ CC(O)C=C=C=C=O: ΔE = 10.6 ± 0.3 kcal/mol

**C=C(F)[C@](C)(F)[C@@](C)(N)CC**
→ C/C(F)=C(/C)F.C=C(N)CC: ΔE = 19.8 ± 0.8 kcal/mol
→ C/C(F)=C(/C)F.C/C=C(\C)N: ΔE = 19.9 ± 0.8 kcal/mol
→ CCC1(C)NCC(F)=C1C.F: ΔE = 1.1 ± 0.8 kcal/mol
→ C#C[C@](C)(F)[C@@](C)(N)CC.F: ΔE = 26.6 ± 0.8 kcal/mol
→ C=C(F)C(C)(F)C(C)=N.CC: ΔE = 16.1 ± 0.8 kcal/mol
→ C=C(N)C(C)(F)C(=C)F.CC: ΔE = 19.7 ± 0.8 kcal/mol

**C[C@H](F)C(=O)[C@H](O)[C@H](C)[SiH2]P**
→ C=CC(=O)[C@H](O)[C@H](C)[SiH2]P.F: ΔE = 13.2 ± 0.8 kcal/mol
→ C[C@H](F)[C@H]1OP[SiH2][C@@H](C)[C@H]1O: ΔE = -10.0 ± 0.8 kcal/mol
→ C[C@H](F)/C(O)=C(\O)[C@H](C)[SiH2]P: ΔE = 7.8 ± 0.8 kcal/mol
→ C/C(F)=C(\O)[C@H](O)[C@H](C)[SiH2]P: ΔE = 11.9 ± 0.8 kcal/mol
→ CC(F)C(=O)C=O.CC[SiH2]P: ΔE = 22.3 ± 0.8 kcal/mol

**CC1=CC(=O)C(N)CC1**
→ CC1=C=C(O)C(N)CC1: ΔE = 51.8 ± 0.6 kcal/mol
→ CC1C=C([O-])C(=[NH2+])CC1: ΔE = 21.0 ± 0.6 kcal/mol
→ C[C@H]1CC[C@@H]2N[C@H]1C2=O: ΔE = 22.0 ± 0.6 kcal/mol
→ C/C(=C/[C]O)CCC=N: ΔE = 73.1 ± 0.6 kcal/mol
→ CC1=CCC(N)C(O)=C1: ΔE = 9.6 ± 0.6 kcal/mol
→ C=C1C=C(O)C(N)CC1: ΔE = 9.2 ± 0.6 kcal/mol
→ C/C(C=C=O)=C/CCN: ΔE = 30.8 ± 0.6 kcal/mol

**C=CC(C)CC(=C)F**
→ C=C(F)CC/C=C/C: ΔE = -1.2 ± 0.6 kcal/mol
→ CC1C=C(F)CCC1: ΔE = -22.4 ± 0.6 kcal/mol
→ C=C=CC(C)C=C.F: ΔE = 26.8 ± 0.6 kcal/mol

**N#C[C@H]1C[C@@H]2CON1C2**
→ N#CN1C[C@H]2CO[C@@H]1C2: ΔE = -28.6 ± 0.6 kcal/mol

**CC=C(C)C.CSSCS**
→ CCC(C)(C)SCSSC: ΔE = -22.0 ± 0.7 kcal/mol
→ CSSCSC(C)C(C)C: ΔE = -21.7 ± 0.7 kcal/mol

**C=C(C)OC(C=O)C=O**
→ C[C@]12C[C@H](O1)[C@H](C=O)O2: ΔE = 2.6 ± 0.4 kcal/mol
→ CC(=O)CO/C=C/C=O: ΔE = -9.2 ± 0.4 kcal/mol
→ CC1=C[C@H](O)[C@@H](C=O)O1: ΔE = -15.2 ± 0.4 kcal/mol
→ C[C@H]1CC(=O)[C@H](C=O)O1: ΔE = -20.6 ± 0.4 kcal/mol
→ CC(C)=O.O=C=CC=O: ΔE = -8.1 ± 0.4 kcal/mol
→ C=C(C)O/C(C=O)=C/O: ΔE = -2.0 ± 0.4 kcal/mol

**C=C1N=CNC1(C)C**
→ C[C@]12C[C@@]1(C)N=CN2: ΔE = 10.8 ± 0.6 kcal/mol
→ CC1=NC=NC1(C)C: ΔE = -6.0 ± 0.6 kcal/mol
→ C.C=C1N=CN=C1C: ΔE = 14.3 ± 0.6 kcal/mol